Isomers, calculated energies in kJ/mol (electronic energies, gas phase; best shapes found; ±1.5 kJ/mol)

C/C(O)=C(\C)C(=O)CO  0
CC(=O)/C(C)=C(\O)CO  13
C=C(O)/C(C)=C(\O)CO  88

---

NC(F)CCl  0
NC(Cl)CF  20
NCC(F)Cl  28
[NH3+]C[C-](F)Cl  299